Calculated reaction energies (gas phase, no zero-point energy; ±0.6 kcal/mol)

CC1=N[O:1][CH:2]([NH2:3])N1C → C/C(=N/[OH:1])N(C)[CH:2]=[NH:3] (rearrangement): broken O1–C2, N3–H4; formed O1–H4; reaction energy 10.9 kcal/mol

CC1=NO[CH:1](N)[N:2]1C → C/C(=N/O[CH:1]=[NH2+])[N-:2]C (ring opening): broken C1–N2; reaction energy 39.8 kcal/mol

CN1[C:1](C)=N[O:2][CH:3]1[NH2:4] → CN([CH:1](C)N=[O:2])[CH:3]=[NH:4] (rearrangement): broken O2–C3, N4–H5; formed C1–H5; reaction energy 28.3 kcal/mol

CN1[C:1](C)=NO[CH:2]1N → C[N+]1=[C:2](N)O[N-][CH:1]1C (hydrogen shift): broken C2–H3; formed C1–H3; reaction energy 38.2 kcal/mol

CC1=[N:1]O[CH:2](N)N1C → CC1=[N+](C)[C-:2](N)O[NH:1]1 (hydrogen shift): broken C2–H3; formed N1–H3; reaction energy 57.2 kcal/mol